Lowest calculated barriers found (gas phase, electronic energies; products apart; closed-shell steps only)

product, reaction energy, barrier (kJ/mol)

From CS(=O)(=O)C1C=C(C(F)(F)F)C1
C=C(/C=C/S(C)(=O)=O)C(F)(F)F	-33 ± 4	154 ± 4  (ring opening)
C=C(/C=C\S(C)(=O)=O)C(F)(F)F	-12 ± 4	160 ± 4  (ring opening)
C=S(=O)(O)C1C=C(C(F)(F)F)C1	188 ± 4	264 ± 4  ([1,3] hydrogen shift)
CS(=O)(O)=C1C=C(C(F)(F)F)C1	196 ± 4	268 ± 4  ([1,3] hydrogen shift)


From CC#CC1C=C(CCO)C1
C=C(/C=C/C#CC)CCO	-49 ± 2	133 ± 2  (ring opening)
C/C=C1/[C@H]2C(CCO)=C[C@@H]12	69 ± 2	321 ± 9
C=C=C=CCC(=C)CCO	24 ± 2	343 ± 2


From CC1=C[C@@H](F)[C@H]2CN12
CC1=NC[C@@H]2[C@H](F)[C@H]12	-35 ± 2	194 ± 9  ([1,3] shift of a group)
CC1=NC(CF)C=C1	-91 ± 2	230 ± 2
CC1=NCC(F)C=C1	-82 ± 2	251 ± 2
CC1=NC=CC(F)C1	-89 ± 2	255 ± 2
CC1=C=CC2CN12.F	302 ± 2	269 ± 2  (loss of hydrogen fluoride)
CC1=NCC=CC1F	-74 ± 2	336 ± 9


From CC#CC(=O)CC1=CC1
C=C=C=C(O)CC1=CC1	76 ± 2	258 ± 2  ([1,5] hydrogen shift)
C=C1C=C1.CC#CC=O	142 ± 2	304 ± 2